Loss of ethylene, calculated (gas phase, no zero-point energy; products apart; closed-shell steps only; ±0.7 kcal/mol)

reaction energy in kcal/mol
CCOC1=CCC=C1Cl | C=C.O=C1CCC=C1Cl | +7
C=C(C)C1=C(N(N)CC)C1 | C=C.C=C(C)C1C/C1=N\N | +9
CCC(Cl)/C(Br)=C\F | C=C.FC/C(Br)=C\Cl | +30
C=C(CC)/N=C(\N)CCC | C=C.C=C(N)NC(=C)CC | +38
CC[C@@H](C)C1=C[C@@H](Cl)[C@H]1C=O | C/C=C1\C[C@@H](Cl)[C@H]1C=O.C=C | +26
CCOC(C)(O)CC | C=C.CCC(C)(O)O | +17